Addition, calculated barrier and reaction energy (gas phase, no zero-point energy; relative to separate molecules; closed-shell steps only; from a machine-learned potential)

barrier, reaction energy in kcal/mol
C#N.FC(F)(F)OCCBr | N=CC(CBr)OC(F)(F)F | 95.3 ± 0.8 | -7.4 ± 0.7
Br.CC(Br)c1ccc(N)cc1 | C[C@@H](Br)C1=CC=C(N)C[C@H]1Br | 26.7 ± 0.8 | +6.4 ± 0.8
C=C(C)CCBr.C=COC | C=C(CCBr)CCCOC | 38.2 ± 2.1 | -19.3 ± 0.7
C#CCCBr.C#N | C=NC=C=CCBr | 44.0 ± 0.5 | -2.7 ± 0.5
C=CO.OCCCCBr | OCCOCCCCBr | 63.5 ± 0.6 | -10.6 ± 0.6
C=CN(C)C.CC(S)Br | CC(Br)SCCN(C)C | 51.0 ± 0.7 | -19.4 ± 0.6
CC(Br)CC#N.NO | CC(Br)C[C]NNO | 79.2 ± 0.6 | +53.1 ± 0.6
C#CC(=C)C=C.CC([SiH3])CS | C#C/C(C)=C/C[SiH2]C(C)CS | 31.5 ± 0.8 | -32.4 ± 0.8
CC#CPCN.CC1C=C(F)N1 | C/C(=C\PCN)[C@@H]1C(F)=N[C@H]1C | 27.5 ± 0.8 | -43.5 ± 0.8
C#[N+][O-].CC(Br)CN | CC(Br)CN/C=N\O | 16.9 ± 0.6 | -33.3 ± 0.6
C=CC(=C)C.NCCCBr | CC(C)=CCC(CN)CBr | 52.2 ± 2.1 | -21.9 ± 0.7
Br.COc1ccc(C(C)Br)cc1 | COC1=C[C@@H](Br)[C@H]([C@H](C)Br)C=C1 | 34.2 ± 0.9 | +12.4 ± 0.9
CBC.CC(Br)Oc1ccccc1 | CBC[C@@H]1C=C(O[C@H](C)Br)C=CC1 | 79.0 ± 2.2 | +11.9 ± 0.9
Brc1ccco1.C=NC(C)SC | CS/C(C)=N\CC1CC=C(Br)O1 | 34.5 ± 0.8 | -17.8 ± 0.8
C=CC=C.CC(=O)CCBr | C=C[C@@H](C)[C@@H](Br)CC(C)=O | 56.4 ± 2.1 | -21.6 ± 0.7